Lowest calculated barriers found (gas phase, electronic energies; reactants and products apart)

C=C(C=C=O)CC(O)O

| product | barrier (kcal/mol) | reaction energy (kcal/mol) |
|---|---|---|
| O=C1C=C(CC(O)O)C1 | 29.9 ± 0.4 | 1.0 ± 0.4 |
| C=C(C)C=C=O.O=CO | 37.6 ± 0.4 | 0.0 ± 0.4 |
| C=C(C=C=O)CC=O.O | 47.9 ± 0.4 | 11.8 ± 0.4 |
| C=C(/C=C/O)CC(=O)O | 48.7 ± 0.4 | -18.8 ± 0.4 |
| C=C(C=C=O)/C=C/O.O | 71.1 ± 0.4 | 16.8 ± 0.4 |
| O=C=C[C@H]1CO[C@@H](O)C1 | 81.1 ± 0.4 | -4.2 ± 0.4 |

C[C@H]1O[C@@]12CCN2C

| product | barrier (kcal/mol) | reaction energy (kcal/mol) |
|---|---|---|
| CC(O)C1=CCN1C | 47.3 ± 0.6 | -1.8 ± 0.6 |
| CC1CCN(C)C1=O | 58.1 ± 2.1 | -60.0 ± 0.6 |
| C=CC1(O)CCN1C | 60.5 ± 0.6 | -10.4 ± 0.6 |

CC1C=C1CS.N=CCCBr

| product | barrier (kcal/mol) | reaction energy (kcal/mol) |
|---|---|---|
| C[C@H]1C[C@]1(CS)N/C=C\CBr | 21.6 ± 0.8 | -45.6 ± 0.8 |
| CC1=C(CS)[C@H]1[C@H](N)CCBr | 27.8 ± 0.8 | -26.4 ± 0.8 |

COC(C=N)OCCl

| product | barrier (kcal/mol) | reaction energy (kcal/mol) |
|---|---|---|
| CO/C=C/N.O=CCl | 47.0 ± 0.6 | 9.5 ± 0.6 |
| C=O.N/C=C/OCCl | 56.8 ± 0.6 | 19.0 ± 0.6 |
| Cl.N=CC1OCCO1 | 74.1 ± 0.6 | 1.3 ± 0.6 |
| COCCl.N=CC=O | 82.6 ± 0.6 | 11.1 ± 0.6 |
| CO.N=C=COCCl | 87.1 ± 0.6 | 38.2 ± 0.6 |
| CO[C@H]1O[C@H](Cl)[C@@H]1N | 91.3 ± 0.6 | -2.1 ± 0.6 |
| C#N.COCOCCl | 101.7 ± 2.1 | 8.4 ± 0.6 |
| COC(C#N)OCCl.[H][H] | 105.5 ± 2.1 | 22.4 ± 0.6 |

COC1=NC(=S)C1Cl

| product | barrier (kcal/mol) | reaction energy (kcal/mol) |
|---|---|---|
| CO/C(=C\Cl)N=C=S | 23.8 ± 0.6 | -8.5 ± 0.6 |
| CN1C(=O)C(Cl)C1=S | 55.3 ± 0.6 | -29.3 ± 0.6 |
| COC#N.S=C=CCl | 62.5 ± 0.6 | 30.5 ± 0.6 |
| COC1=NC(S)=C1Cl | 77.5 ± 0.6 | 34.1 ± 0.6 |
| COC1=C(Cl)C(=S)N1 | 97.3 ± 0.7 | 13.7 ± 0.6 |

C#C/C(CC=O)=N\SN

| product | barrier (kcal/mol) | reaction energy (kcal/mol) |
|---|---|---|
| C=C=C(CC=O)[N-][S+]=N | 44.4 ± 0.6 | 10.0 ± 0.6 |
| C=COC=C=C=NSN | 51.8 ± 0.7 | 23.5 ± 0.6 |
| C#C/C(=C/C=O)NSN | 56.7 ± 0.6 | -6.0 ± 0.6 |
| C#CC(/C=C/O)=N\SN | 66.1 ± 0.7 | 3.0 ± 0.6 |